Loss of methanethiol: 6 computed examples (electronic energies, gas phase; products apart; closed-shell steps only; ±0.6 kcal/mol)

(barrier, reaction energy; kcal/mol)
C=CC(S)(CN)SC>>C=CC(=S)CN.CS  34.4  +16.2
CCC(C)(CON)SC>>CC/C(C)=C\ON.CS  64.6  +19.4
CSCCC[Si](C)(C)C>>C=CC[Si](C)(C)C.CS  69.7  +21.7
CSCCCCF>>C=CCCF.CS  70.0  +23.4
CSCCCC(C)=O>>C=CCC(C)=O.CS  73.2  +26.0
CC(=C=C(O)CS)CO>>CC(=C=C=O)CO.CS  91.4  +15.1